Substituent effects on [R]C=C=C with methylborane (addition), computed (gas phase, electronic energies; relative to separate molecules; lowest routes found)

R = cyanomethyl: BC.C=C=CCC#N → C=CC(BC)CC#N

| R | barrier (kJ/mol) | reaction energy (kJ/mol) |
|---|---|---|
| cyanomethyl | -19 ± 2 | -191 ± 2 |
| H | -17 ± 1 | -189 ± 2 |
| trifluoromethoxy | -11 ± 3 | -207 ± 3 |
| 4-chlorophenyl | -10 ± 4 | -174 ± 4 |
| 2-furyl | -10 ± 3 | -176 ± 3 |